Computed barriers and reaction energies (gas phase, electronic energies; closed-shell steps only; ±6 kJ/mol)

CC(=O)C[CH:3](c1ccc(C(F)(F)F)c[cH:4]1)[O:2]C(C)=[O:1]>>CC(=O)C/[CH:3]=C1\C=CC(C(F)(F)F)=C[CH:4]1[O:1]C(C)=[O:2]
broken O2–C3; formed O1–C4
barrier 240 kJ/mol, ΔE +130 kJ/mol